Computed reactions and barriers (gas phase, electronic energies; relative to separate molecules; products apart, ions in contact; closed-shell steps only)

CO[C:2]([O-])(/[CH:1]=C\c1ccco1)[OH:3] → CO[C:2](=O)[CH:1]([CH-]c1ccco1)[OH:3] ([1,2] shift of a group): broken C2–O3; formed C1–O3; energy change +6.4 ± 0.5 kcal/mol, activation energy 16.8 ± 0.5 kcal/mol

[O-][C:1](/C=C\c1ccco1)([O:2][CH3:3])[OH:4] → O=[C-:1]/C=C\c1ccco1.[O:2]=[CH2:3].[OH2:4] (fragmentation): broken C1–O2, C1–O4, C3–H5; formed H5–O4; energy change +37.8 ± 0.5 kcal/mol, activation energy 75.5 ± 2.1 kcal/mol


B[NH:1]/C(C)=[N:2]/N.CNNC(C)O → B/[N:1]=C(/C)[NH:2]N.CNNC(C)O (hydrogen shift, carried by another molecule): broken N1–H3; formed N2–H3; energy change +9.0 ± 0.8 kcal/mol, activation energy 30.7 ± 0.9 kcal/mol


C=C[C:1](CC)([F:2])[SiH2:3]C → C=C[C@H:1](CC)[Si@@H:3](C)[F:2] (rearrangement): broken C1–F2, Si3–H4; formed C1–H4, F2–Si3; energy change -54.0 ± 0.6 kcal/mol, activation energy 37.5 ± 0.6 kcal/mol

C=C[C:1](CC)([F:2])[SiH2:3][CH3:4] → C=C[C:1](CC)([SiH2:3][F:2])[CH3:4] (rearrangement): broken C1–F2, Si3–C4; formed C1–C4, F2–Si3; energy change -41.5 ± 0.6 kcal/mol, activation energy 38.1 ± 0.6 kcal/mol

CCC(F)([CH:2]=[CH2:1])[SiH2:3]C → CC[C@]1(F)[C@@H:2]([CH3:1])[Si@H:3]1C (rearrangement): broken Si3–H4; formed C1–H4, C2–Si3; energy change +10.1 ± 0.6 kcal/mol, activation energy 55.6 ± 0.6 kcal/mol

CC[C:2](F)(C=[CH2:1])[SiH2:3][CH3:4] → CC/[C:2](F)=C/[CH3:1].[SiH2:3]=[CH2:4] (fragmentation): broken C2–Si3, C4–H5; formed C1–H5; energy change +45.3 ± 0.6 kcal/mol, activation energy 58.8 ± 0.6 kcal/mol

C[SiH2][C:2](F)(C=[CH2:1])[CH2:3][CH3:4] → C[SiH2]/[C:2](F)=C/[CH3:1].[CH2:3]=[CH2:4] (loss of ethylene): broken C2–C3, C4–H5; formed C1–H5; energy change +22.9 ± 0.6 kcal/mol, activation energy 58.9 ± 0.6 kcal/mol

C=[CH:1][C:2](CC)([SiH2]C)[F:3] → C=[C:1]=[C:2](CC)[SiH2]C.[FH:3] (loss of hydrogen fluoride): broken C1–H4, C2–F3; formed F3–H4; energy change +17.3 ± 0.6 kcal/mol, activation energy 64.2 ± 0.6 kcal/mol


CO[CH2:1][SH:2].[FH:3] → CO[CH2:1][F:3].[SH2:2] (exchange): broken C1–S2, F3–H4; formed C1–F3, S2–H4; energy change +2.5 ± 0.3 kcal/mol, activation energy 50.0 ± 0.4 kcal/mol

C[O:1][CH2:2]S.[FH:3] → C[OH:1].S[CH2:2][F:3] (exchange): broken O1–C2, F3–H4; formed O1–H4, C2–F3; energy change +5.8 ± 0.4 kcal/mol, activation energy 56.9 ± 0.4 kcal/mol

SC[O:2][CH3:1].[FH:3] → SC[OH:2].[CH3:1][F:3] (exchange): broken C1–O2, F3–H4; formed C1–F3, O2–H4; energy change +3.6 ± 0.4 kcal/mol, activation energy 68.8 ± 0.4 kcal/mol


COC[CH2:1]C(C)=[O:2].[CH2:3]=[PH:4] → COC/[CH:1]=C(\C)[O:2][PH:4][CH3:3] (addition): broken C1–H5; formed O2–P4, H5–C3; energy change -21.4 ± 0.6 kcal/mol, activation energy 26.6 ± 0.6 kcal/mol

COCCC([CH3:1])=[O:2].[CH2:3]=[PH:4] → COCCC(=[CH2:1])[O:2][PH:4][CH3:3] (addition): broken C1–H5; formed O2–P4, H5–C3; energy change -21.0 ± 0.6 kcal/mol, activation energy 27.3 ± 0.6 kcal/mol

COC[CH2:1]C(C)=[O:2].[CH2:3]=[PH:4] → COC/[CH:1]=C(/C)[O:2][CH2:3][PH2:4] (addition): broken C1–H5; formed O2–C3, H5–P4; energy change +2.1 ± 0.6 kcal/mol, activation energy 36.8 ± 0.6 kcal/mol

C=[PH:3].COCC[C:1](C)=[O:2] → C=[P:3][C:1](C)(CCOC)[OH:2] (addition): broken P3–H4; formed C1–P3, O2–H4; energy change -9.3 ± 0.6 kcal/mol, activation energy 41.5 ± 0.6 kcal/mol

CC(=O)CC[O:2][CH3:1].[CH2:3]=[PH:4] → CC(=O)CC[O:2][PH:4][CH2:3][CH3:1] (two become one): broken C1–O2; formed C1–C3, O2–P4; energy change -45.2 ± 0.6 kcal/mol, activation energy 60.2 ± 0.7 kcal/mol


C/C(=N/[NH2:1])[C:2](C)(Cl)[Cl:3] → C/C(N=[NH:1])=[C:2](\C)Cl.[ClH:3] (loss of hydrogen chloride): broken N1–H4, C2–Cl3; formed Cl3–H4; energy change +16.6 ± 0.6 kcal/mol, activation energy 27.1 ± 0.6 kcal/mol


COCC[CH:1]=[CH2:2].O[OH:3] → COCC[CH:1]([CH3:2])[O:3]O (addition): broken O3–H4; formed C1–O3, C2–H4; energy change -21.9 ± 0.3 kcal/mol, activation energy 40.7 ± 0.3 kcal/mol

COCC[CH:1]=[CH2:2].O[OH:3] → COCC[CH2:1][CH2:2][O:3]O (addition): broken O3–H4; formed C1–H4, C2–O3; energy change -19.1 ± 0.3 kcal/mol, activation energy 47.7 ± 0.4 kcal/mol


CO[CH2:1][SiH3].C[P:3](C)(C)=[CH2:2] → CO[CH:1]([SiH3])[P:3](C)(C)(C)[CH3:2] (addition): broken C1–H4; formed C1–P3, H4–C2; energy change +3.1 ± 0.6 kcal/mol, activation energy 34.1 ± 0.6 kcal/mol

COC[SiH3:1].CP(C)(C)=[CH2:2] → COC[SiH2:1][CH:2]=P(C)(C)C.[H:3][H:4] (exchange): broken Si1–H3, C2–H4; formed Si1–C2, H3–H4; energy change -8.3 ± 0.6 kcal/mol, activation energy 36.6 ± 0.6 kcal/mol

C[P:4](C)(C)=[CH2:3].[SiH3]C[O:1][CH3:2] → C[P:4](C)(C)([O:1]C[SiH3])[CH2:3][CH3:2] (two become one): broken O1–C2; formed O1–P4, C2–C3; energy change -30.6 ± 0.6 kcal/mol, activation energy 60.1 ± 0.6 kcal/mol

CO[CH2:1][SiH3:2].C[P:4](C)(C)=[CH2:3] → CO[CH2:1][CH:3]([SiH3:2])[PH:4](C)(C)C (two become one): broken C1–Si2, C3–H5; formed C1–C3, Si2–C3, P4–H5; energy change -0.3 ± 0.7 kcal/mol, activation energy 68.5 ± 0.7 kcal/mol

C=P(C)(C)[CH3:2].COC[SiH3:1] → C=P(C)(C)[CH2:2][SiH2:1]COC.[H:3][H:4] (exchange): broken Si1–H3, C2–H4; formed Si1–C2, H3–H4; energy change +1.8 ± 0.6 kcal/mol, activation energy 78.5 ± 0.6 kcal/mol


CCNN=[C:1]=[N:2]C(C)C[SH:3] → CCN/N=[C:1]1/[NH:2]C(C)C[S:3]1 (rearrangement): broken S3–H4; formed C1–S3, N2–H4; energy change -27.4 ± 0.7 kcal/mol, activation energy 37.5 ± 0.7 kcal/mol

CC(CS)[N:4]=C=[N:3][NH:2][CH2:1]C → CC(CS)[NH:4]C#[N:3].C[CH:1]=[NH:2] (fragmentation): broken C1–H5, N2–N3; formed N4–H5; energy change -17.0 ± 0.7 kcal/mol, activation energy 38.4 ± 0.8 kcal/mol

CCN[N:1]=[C:2]=NC(C)C[SH:3] → CCN[NH:1][C:2]1=NC(C)C[S:3]1 (rearrangement): broken S3–H4; formed N1–H4, C2–S3; energy change -28.7 ± 0.7 kcal/mol, activation energy 43.4 ± 0.7 kcal/mol

CC(CS)N=C=[N:3][NH:2][CH2:1]C → CC(CS)N=C=[NH:3].C[CH:1]=[NH:2] (fragmentation): broken C1–H4, N2–N3; formed N3–H4; energy change -14.5 ± 0.7 kcal/mol, activation energy 49.9 ± 2.1 kcal/mol

CC[NH:1][N:2]=[C:3]=NC(C)CS → CC[N:1]1[NH:2]/[C:3]1=N/C(C)CS (rearrangement): broken N1–H4; formed N1–C3, N2–H4; energy change +12.4 ± 0.7 kcal/mol, activation energy 75.9 ± 0.7 kcal/mol


COCc1c[cH:1][cH:2]s1.c1c[cH:4]cn[cH:3]1 → COCC1=C[C@@H:1]2[C@H:2](S1)[C@H:3]1C=C[C@@H:4]2C=N1 ([4+2] cycloaddition): formed C1–C4, C2–C3; energy change +13.6 ± 1.0 kcal/mol, activation energy 39.8 ± 1.0 kcal/mol

COC[c:1]1scc[cH:2]1.c1c[cH:4]nc[cH:3]1 → COC[C@:1]12SC=C[C@H:2]1[C@H:3]1C=C[C@@H:4]2N=C1 ([4+2] cycloaddition): formed C1–C4, C2–C3; energy change +12.8 ± 1.0 kcal/mol, activation energy 42.2 ± 1.0 kcal/mol


COCOc1c[cH:2]cc[cH:1]1.[BH3:3] → COCOC1=C[CH2:2]C=C[CH:1]1[BH2:3] (addition): broken B3–H4; formed C1–B3, C2–H4; energy change -1.0 ± 0.8 kcal/mol, activation energy 36.1 ± 0.8 kcal/mol

COCOc1c[cH:1]cc[cH:2]1.[BH3:3] → COCOC1=C[CH:1]([BH2:3])C=C[CH2:2]1 (addition): broken B3–H4; formed C1–B3, C2–H4; energy change +3.5 ± 0.8 kcal/mol, activation energy 45.8 ± 0.8 kcal/mol


CC(C)(C)[CH2:1][O:2]C.[OH2:3] → CC(C)(C)[CH2:1][OH:3].C[OH:2] (exchange): broken C1–O2, O3–H4; formed C1–O3, O2–H4; energy change +5.2 ± 0.3 kcal/mol, activation energy 77.8 ± 0.4 kcal/mol